Calculated reactions, lowest barriers found (electronic energies, gas phase; products apart; closed-shell steps only)

product, barrier, reaction energy (kcal/mol)

**COC(=O)CC=[OH+]**
C/[O+]=C(O)/C=C\O	39.1 ± 0.3	-15.9 ± 0.3  ([1,3] hydrogen shift)
C/[O+]=C(O)/C=C/O	39.9 ± 0.3	-9.4 ± 0.3  ([1,3] hydrogen shift)

---

**CC(=O)C(C=N)CP**
C[C@@H]1OPC[C@@H]1C=N	68.1 ± 0.6	-13.1 ± 0.6
C=C=O.N/C=C\CP	70.9 ± 0.6	28.9 ± 0.6  (loss of ketene)
C=C(O)C(C=N)CP	72.9 ± 0.6	11.3 ± 0.6  ([1,3] hydrogen shift)
C[C@@]1(O)PC[C@H]1C=N	75.7 ± 0.6	9.3 ± 0.6
C[C@@]1(O)N=C[C@@H]1CP	79.3 ± 0.6	17.2 ± 0.6
C#N.CC(=O)CCP	97.0 ± 0.7	8.6 ± 0.6  (loss of hydrogen cyanide)

---

**CC(=S)C12O[S+]1[C-]2O**
C/C(S)=C1\OSC1=O	4.4 ± 0.6	-10.5 ± 0.6
CC(=S)C(=O)C(O)=S	19.1 ± 2.1	-27.4 ± 0.6
C[C-]1[S+]2OC12C(O)=S	23.8 ± 0.7	-7.7 ± 0.6

---

**CC(N)[SiH](NO)NO**
C[C@@H](N)[Si@@](N)(O)NO	46.5 ± 0.6	-88.1 ± 0.6
C[C@@H](N)[Si@@H](NO)ON	47.8 ± 0.6	-12.6 ± 0.6
C[C@@H](N)N[Si@@H](O)NO	48.4 ± 2.1	-79.4 ± 0.6
C=C[SiH](NO)NO.N	69.9 ± 0.6	15.3 ± 0.6  (loss of ammonia)
CC1N[Si]1(NO)NO.[H][H]	71.4 ± 0.6	35.7 ± 0.6  (loss of hydrogen)
CC(N)[Si](=N)NO.O	73.6 ± 0.6	-10.0 ± 0.6  (loss of water)